[1,3] hydrogen shift, calculated (gas phase, electronic energies; closed-shell steps only; ±0.6 kcal/mol)

reaction energy in kcal/mol
- C[C@H](SO)[C@@](N)([SiH3])S → C[C@H](SO)[C@@]([NH3+])([SiH3])[S-]: 14.9
- Cc1ccc(/C=[N+](\C)[O-])cc1 → Cc1ccc([C]N(C)O)cc1: 26.1
- CC/C=[N+](/C)[O-] → [CH2-]/[N+](O)=C/CC: 37.6
- COCCO[SiH2]S(C)(=O)=O → C=S(=O)(O)[SiH2]OCCOC: 40.8
- CC(=O)OCO[SiH2]OC(C)=O → C=C(O)O[SiH2]OCOC(C)=O: 25.7
- CC1=NCSC1=S → C=C1NCSC1=S: 14.1